Easiest reactions found, calculated (gas phase, no zero-point energy; relative to separate molecules; products apart, ions in contact; closed-shell steps only; machine-learned potential)

**CCC1=C=C2C[C@H]2N[C@H]1O**
- CC/C(C#CCC=N)=C/O: barrier 17.4 ± 0.7 kcal/mol; ΔE -38.9 ± 0.7 kcal/mol
- CC[C@H]1C#CCC=N[C@H]1O: barrier 37.3 ± 0.7 kcal/mol; ΔE -16.7 ± 0.7 kcal/mol
- CCC#CC1=CC1.N=CO: barrier 41.8 ± 0.7 kcal/mol; ΔE 9.6 ± 0.7 kcal/mol  (retro-[4+2] cycloaddition)
- CCC1=C=C2CC2N=C1.O: barrier 49.6 ± 0.7 kcal/mol; ΔE 4.1 ± 0.7 kcal/mol  (loss of water)

**CC(=O)O[S+](C)CBr**
- C/[S+]=C\Br.CC(=O)O: barrier 37.7 ± 0.6 kcal/mol; ΔE -4.4 ± 0.6 kcal/mol  (loss of acetic acid)
- C=[S+]CBr.CC(=O)O: barrier 38.0 ± 0.6 kcal/mol; ΔE 3.2 ± 0.6 kcal/mol  (loss of acetic acid)
- C=[S+]OC(C)=O.CBr: barrier 62.3 ± 0.6 kcal/mol; ΔE 23.5 ± 0.6 kcal/mol  (loss of bromomethane)
- C=C(O)O[S+](C)CBr: barrier 80.1 ± 0.6 kcal/mol; ΔE 24.5 ± 0.6 kcal/mol

**C=NC(C)(N)F.CC1CC=NN1**
- C[C@H]1CC=NN1CN[C@](C)(N)F: barrier 45.9 ± 0.8 kcal/mol; ΔE -22.3 ± 0.8 kcal/mol  (addition)
- C[C@H]1C[C@H](N(C)[C@](C)(N)F)N=N1: barrier 54.4 ± 0.8 kcal/mol; ΔE -15.7 ± 0.8 kcal/mol  (addition)

**NSCC(=O)NO**
- NSC/C(O)=N\O: barrier 46.1 ± 0.5 kcal/mol; ΔE 7.6 ± 0.5 kcal/mol  ([1,3] hydrogen shift)
- ONC1(O)CSN1: barrier 60.6 ± 0.5 kcal/mol; ΔE 23.7 ± 0.5 kcal/mol
- NS/C=C(/O)NO: barrier 62.5 ± 0.5 kcal/mol; ΔE 21.9 ± 0.5 kcal/mol  ([1,3] hydrogen shift)
- CSN.O=C=NO: barrier 84.5 ± 0.5 kcal/mol; ΔE 31.2 ± 0.5 kcal/mol

**CC(Cl)C(=N)N.NC(S)=C=CCN1OS1**
- C[C@H](Cl)C(=N)N[C@@](N)(S)/C=C\CN1OS1: barrier 28.7 ± 1.1 kcal/mol; ΔE -26.6 ± 1.1 kcal/mol  (addition)
- CC(Cl)C(N)=[NH2+].[NH-]C(S)=C=CCN1OS1: barrier 58.9 ± 1.1 kcal/mol; ΔE 37.6 ± 1.1 kcal/mol

**C1NN2COPC2O1**
- OCNN1C=POC1: barrier 58.9 ± 0.6 kcal/mol; ΔE 4.2 ± 0.6 kcal/mol
- POC[N+]1=COC[N-]1: barrier 60.2 ± 0.6 kcal/mol; ΔE 37.6 ± 0.6 kcal/mol
- NCOC1N=COP1: barrier 91.6 ± 0.6 kcal/mol; ΔE -22.3 ± 0.6 kcal/mol
- O=CN1NCOC1P: barrier 97.3 ± 0.6 kcal/mol; ΔE 4.7 ± 0.6 kcal/mol

**O=C(F)[C@]12C[C@H]1C2=O**
- C=C(C=C=O)C(=O)F: barrier 36.2 ± 0.6 kcal/mol; ΔE -29.1 ± 0.6 kcal/mol
- C=CC(=C=O)C(=O)F: barrier 38.1 ± 0.6 kcal/mol; ΔE -29.3 ± 0.6 kcal/mol
- O=C=C1CC1C(=O)F: barrier 51.2 ± 0.6 kcal/mol; ΔE -7.5 ± 0.6 kcal/mol
- O=CC1=C(C(=O)F)C1: barrier 68.0 ± 0.6 kcal/mol; ΔE 11.3 ± 0.6 kcal/mol
- O=C(F)C12CC1=C2O: barrier 89.0 ± 0.6 kcal/mol; ΔE 35.8 ± 0.6 kcal/mol  ([1,3] hydrogen shift)

**C=NNPNC**
- C[N-]N/P=[NH+]/C: barrier 38.7 ± 0.4 kcal/mol; ΔE 14.6 ± 0.4 kcal/mol  ([1,4] hydrogen shift)
- CN=N.CN=P: barrier 42.2 ± 0.4 kcal/mol; ΔE 41.7 ± 0.4 kcal/mol
- C=N.CNP=N: barrier 53.2 ± 0.5 kcal/mol; ΔE -4.2 ± 0.4 kcal/mol
- C=NN[P-][NH2+]C: barrier 62.5 ± 0.5 kcal/mol; ΔE 30.5 ± 0.4 kcal/mol  ([1,2] hydrogen shift)
- C#N.CNPN: barrier 63.7 ± 0.4 kcal/mol; ΔE -13.9 ± 0.4 kcal/mol  (loss of hydrogen cyanide)

**C=C([SiH3])CO.CNC#CC#N**
- CN=C=C(C#N)CC([SiH3])CO: barrier 24.5 ± 0.8 kcal/mol; ΔE -36.3 ± 0.8 kcal/mol  (addition)
- CN=C=C(C#N)C(C)([SiH3])CO: barrier 27.6 ± 0.8 kcal/mol; ΔE -37.4 ± 0.8 kcal/mol  (addition)
- C=C(CO)[SiH2]N=C=C=CNC: barrier 38.4 ± 0.8 kcal/mol; ΔE -31.7 ± 0.8 kcal/mol  (addition)
- C=C([SiH3])COC(=N)C#CNC: barrier 56.5 ± 0.8 kcal/mol; ΔE -10.1 ± 0.8 kcal/mol  (addition)

**CPCOC(N)=C=N**
- CP1COC1(N)C=N: barrier 21.4 ± 0.6 kcal/mol; ΔE -23.1 ± 0.6 kcal/mol
- CPCOC(=N)C=N: barrier 37.1 ± 0.6 kcal/mol; ΔE -28.4 ± 0.6 kcal/mol  ([1,3] hydrogen shift)
- CPC=O.NC#CN: barrier 49.4 ± 0.6 kcal/mol; ΔE 14.4 ± 0.6 kcal/mol
- C=PC.N=C=C(N)O: barrier 59.4 ± 0.6 kcal/mol; ΔE 13.7 ± 0.6 kcal/mol

**C=C/C(C)=C(\C=C\C)C(=C)N**
- C=CC(=C)C(/C=C/C)=C(\C)N: barrier 39.0 ± 0.8 kcal/mol; ΔE -1.2 ± 0.8 kcal/mol  ([1,5] hydrogen shift)

**C=CNSC(C)(Br)C#CC**
- Br.C=C=C=C(C)SNC=C: barrier 40.9 ± 0.7 kcal/mol; ΔE 25.3 ± 0.8 kcal/mol  (loss of hydrogen bromide)
- C=CN=S.CC=C=C(C)Br: barrier 43.5 ± 0.7 kcal/mol; ΔE 34.8 ± 2.1 kcal/mol